Computed reactions, easiest found (gas phase, no zero-point energy; products apart; closed-shell steps only)

product, barrier, reaction energy (kcal/mol)

CCC(=N)CC(C)O
C=C(N)CC.CC=O	34.3 ± 0.6	20.7 ± 0.6  (loss of acetaldehyde)
C/C=C/C(=N)CC.O	67.9 ± 0.6	14.0 ± 0.6  (loss of water)
C/C=C\C(=N)CC.O	70.2 ± 0.6	17.3 ± 0.6  (loss of water)
CC/C(N)=C/C(C)O	71.2 ± 0.6	4.6 ± 0.6  ([1,3] hydrogen shift)
C=CCC(=N)CC.O	74.9 ± 0.6	19.5 ± 0.6  (loss of water)
CC=O.CCC(C)=N	95.6 ± 0.6	16.4 ± 0.6  (loss of acetaldehyde)
CC.CC(O)CC#N	104.7 ± 0.6	8.2 ± 0.6  (loss of ethane)
CCC(=N)C(C)CO	110.2 ± 0.6	5.8 ± 0.6

CC#CP1NCC1(O)Br
CC=C=PNCC(=O)Br	27.8 ± 0.7	-18.6 ± 0.6
Br.CC#CP1=[NH+]CC=1[O-]	31.9 ± 0.8	8.4 ± 0.7  (loss of hydrogen bromide)
CC12[C-]=P13[NH+]2CC3(O)Br	48.0 ± 0.6	44.5 ± 0.6
C=C=C=PNCC(O)Br	58.9 ± 2.1	1.4 ± 0.6
CC#C/P(=[NH+]\C)=C(\[O-])Br	77.9 ± 0.7	-18.7 ± 0.6

CS/C(=C\Cl)O/N=C(/N)O
C/[S+]=C(/CCl)O/N=C(/N)[O-]	22.2 ± 0.7	9.2 ± 0.7  ([1,6] hydrogen shift)
CS/C(=C\Cl)ONC(=N)O	52.6 ± 0.7	7.9 ± 0.7  ([1,3] hydrogen shift)
CS/C=C\Cl.NC(=O)N=O	62.8 ± 2.1	21.0 ± 2.1

NCCCNC(=S)C=S
NCCC/N=C1\SC1S	40.8 ± 0.6	22.1 ± 0.6
NCCC/N=C(/S)C=S	47.1 ± 0.6	22.7 ± 0.6  ([1,3] hydrogen shift)
NCC/C=[NH+]/C([S-])=C\S	55.0 ± 2.1	26.9 ± 0.6  ([1,5] hydrogen shift)
C=CCNC(=S)C=S.N	71.3 ± 0.6	17.3 ± 0.6  (loss of ammonia)
C=N.CCNC(=S)C=S	89.8 ± 2.1	22.9 ± 0.6
C=NC(=S)C=S.CCN	104.9 ± 0.6	39.4 ± 0.6

C[C@@H](C=N)[C@](N)(O)ON
CC(C=N)C(=O)ON.N	34.3 ± 0.6	1.4 ± 0.6  (loss of ammonia)
CC(C=N)C(=N)ON.O	50.8 ± 0.6	11.9 ± 0.6  (loss of water)
C/C(=C\N)C(N)(O)ON	69.7 ± 0.6	2.0 ± 0.6  ([1,3] hydrogen shift)

CCC(S)(COC)B(C)OC
C.C=C(COC)SB(C)OC	77.2 ± 0.8	4.2 ± 0.8  (loss of methane)
CC.COCC(=S)B(C)OC	84.5 ± 0.8	21.4 ± 0.8  (loss of ethane)